Calculated relative energies of isomers, kcal/mol (gas phase, electronic energies; best shapes found; machine-learned potential)

CC(=O)C1CN(C)C(Cl)=N1 < C/C(O)=C1\N=CN(C)C1Cl < C/C(O)=C1/CN(CCl)C=N1 < C/C(O)=C1/CN(C)C(Cl)=N1 < CC([O-])=C=[N+]=C(Cl)N(C)C
0.0, 1.2 ± 0.7, 4.9 ± 0.7, 7.4 ± 0.7, 55.0 ± 0.7

---

CC1=C(F)C(CO)SC1 < CC(C)=C(F)C(=S)CO < C=C(C)C(=S)C(F)CO < C=C(C)[C@@]1(F)S[C@@H]1CO < C=C(C)C(F)(S)/C=C/O < C=C(C)/C(F)=C(\S)CO < C=CC(F)(SO)C(=C)C
0.0, 12.7 ± 0.6, 16.3 ± 0.6, 16.9 ± 0.6, 18.6 ± 0.6, 19.9 ± 0.6, 29.5 ± 0.6

---

CC(=O)N/C(=N\O)C(Cl)=C=S < CC1=N[C@@H](N=O)[C@H](Cl)C(=S)O1 < CC(=O)NC(N=O)C(Cl)=C=S < C=C1N[C@@H](N=O)[C@H](Cl)C(=S)O1 < CC(=N)OC(=S)/C(Cl)=C/N=O < CC(=O)N1C(S)=C(Cl)C1N=O
0.0, 6.2 ± 0.8, 14.8 ± 0.8, 21.8 ± 0.8, 24.4 ± 2.2, 24.9 ± 0.8

---

C#CC(=C=S)C#CC < C#CC(=C=C=C)C=S < C#CC1=C(S)C1=C=C < CC#CC1=C=CS[C]1
0.0, 5.0 ± 0.6, 33.1 ± 0.6, 34.5 ± 0.6

---

CC1NC(=O)CO1 < OCC1=NCCO1 < C/C=N\C(=O)CO < C=C/N=C(\O)CO < C/C=N\C(O)=C/O
0.0, 15.2 ± 0.5, 15.4 ± 0.5, 22.7 ± 0.5, 31.6 ± 0.5

---

N#CC1(CN)NCC(=S)O1 < N#C/C(CN)=N\CC(=O)S < N#C/C(CN)=N\CC(O)=S < N#CC1(CN)NC=C(S)O1 < N#CC(O)(CN)NC=C=S
0.0, 1.7 ± 0.7, 3.8 ± 0.7, 14.1 ± 0.7, 23.3 ± 0.7

---

C=C1CCC(=C)C(C)C=N1 < C=C1CCC(=C)C2(C)CN12 < CC1=C2CCC(=NC1)CC2 < C[C@@]12CN1[C@]13CC[C@@]12CC3
0.0, 12.5 ± 0.7, 38.8 ± 0.7, 63.8 ± 0.7

---

CC/C(F)=N\C(=O)Br < CC1=NC(F)(Br)OC1 < CC1(F)COC(Br)=N1 < C/C(CF)=N/C(=O)Br < CC(F)(C=O)/N=C/Br < C=C(F)COC(=N)Br
0.0, 6.5 ± 0.6, 7.0 ± 0.6, 7.9 ± 0.6, 19.6 ± 0.6, 25.4 ± 0.6

---

CCC1C(=N)SC1=O < CCC(=C=O)C(N)=S < CCC(=C=O)C(=N)S < CC/C(C=O)=C1/NS1 < CC1C(=O)/C1=C(\N)S
0.0, 2.9 ± 0.6, 15.8 ± 0.6, 41.6 ± 0.6, 44.4 ± 0.6

---

CC1=C([C@@H](C)O)C(Cl)=C[Si@H]1C < CC1=C2[C@@H](C)O[C@]2(Cl)C[Si@H]1C < CC1=[SiH][C@H](C)C(Cl)=C1[C@@H](C)O
0.0, 11.9 ± 0.8, 31.5 ± 0.8